Loss of acetone: 4 computed examples (electronic energies, gas phase; products apart; closed-shell steps only)

(barrier, reaction energy; kcal/mol)
CC1COC(C)(C)O1 → CC(C)=O.CC(C)=O: 83.7 ± 0.3, +3.1 ± 0.3
CCCC(=C=O)C(C)(C)O → CC(C)=O.CCCC=C=O: 60.0 ± 0.4, +11.1 ± 0.4
CCCC(=C=O)C(C)(C)O → CC(C)=O.CCCC#CO: 47.1 ± 0.4, +40.6 ± 0.4
CCC(C)(N(C)C)C(C)(C)O → CC(C)=O.CCC(C)N(C)C: 83.5 ± 0.8, +4.6 ± 0.8